[1,3] hydrogen shift, calculated (electronic energies, gas phase; closed-shell steps only)

barrier, reaction energy in kcal/mol
C=C(C)C(Cl)=C(S)S → C=C(C)/C(Cl)=C(/[S-])[SH2+]: 44.9 ± 0.6, 39.9 ± 0.6
O=[N+]([O-])C(CO)CO → [O-][N+](O)=C(CO)CO: 69.0 ± 0.6, 13.6 ± 0.6
CCC1=NC(O)C=CC1(C)C → CCC1N=C(O)C=CC1(C)C: 84.0 ± 0.8, -11.6 ± 0.8
CC(C)=CC(O)=S → CC(C)=CC(=O)S: 27.9 ± 0.5, -2.2 ± 0.5
CC/C=C/N1CPCC1S → CC/C=C/[NH+]1CPCC1[S-]: 32.9 ± 0.7, 23.3 ± 0.7
C=CC1(C(N)=O)C=NOCC1 → C=CC1(C(=N)O)C=NOCC1: 48.8 ± 0.8, 13.6 ± 0.8
C=C(C)C(C)=C(O)O → C=C(C)C(C)C(=O)O: 56.2 ± 0.4, -21.3 ± 0.3
CCS/C=C(\C)S → CCSCC(C)=S: 52.9 ± 0.5, -3.1 ± 0.5
CC(=O)N1CCCC1 → C=C(O)N1CCCC1: 64.7 ± 0.6, 24.8 ± 0.6
CSC1N=C(O)ON1 → CSC1NOC(=O)N1: 45.8 ± 0.6, -14.4 ± 0.6
NC(=O)C1=CCN1N → N=C(O)C1=CCN1N: 49.2 ± 0.6, 12.3 ± 0.6
C/C=C/C(N)(N)NC(C)=O → C/C=C/C(N)([NH3+])/N=C(/C)[O-]: 42.3 ± 0.7, 33.0 ± 0.7
CC(C=O)C(=O)F → C/C(=C/O)C(=O)F: 62.8 ± 0.6, -4.5 ± 0.5
C=C(S)C(=O)OC → COC(=O)C(C)=S: 61.0 ± 0.5, 1.0 ± 0.5
CCC1=NC(=O)NC(N)C1 → CCC1=NC(O)=NC(N)C1: 45.0 ± 0.7, 9.2 ± 0.7